Computed barriers for different R in [R]CC(=O)O with methanethiol (gas phase, electronic energies; reactants and products apart; lowest routes found; ±0.6 kcal/mol)

R = acetoxy: CC(=O)OCC(=O)O.CS → CSC(=O)COC(C)=O.O

barrier relative to R = H, reaction energy (kcal/mol)
R = trifluoromethoxy, -1, 0
R = bromo, -1, 0
R = oxiranyl, 0, 1
R = fluoro, 0, 0
R = 4-pyridyl, 0, 1
R = isopropyl, 0, 1
R = H, 0, 2
R = methoxy, 0, 0
R = difluoromethyl, 1, 1
R = hydroxy, 1, 2
R = acetoxy, 5, 1
R = formyl, 5, 1
(R = H: 43 kcal/mol)